Isomers, calculated energies in kcal/mol (gas phase, no zero-point energy; best shapes found; from a machine-learned potential, ±0.6 kcal/mol)

isomer,energy
ClC1=CCN=CC1,0.0
ClC1=CCN2CC12,22.2
ClC1=C[CH-][NH+]=CC1,22.3
ClC1=CCN[C]C1,35.0

---

isomer,energy
Cc1cc(F)c(C)o1,0.0
C=C=C(F)CC(C)=O,30.9
C=C=C(F)/C=C(/C)O,35.3
C#C[C@@]1(F)C[C@@]1(C)O,53.2
C=C(C)OCC#CF,67.2